Computed reactions and their energies (gas phase, electronic energies; relative to separate molecules; ±0.8 kcal/mol)

# C=C(O)N1CO1.C=C1CC1S

| product | reaction energy (kcal/mol) |
|---|---|
| C[C@@]1(CC(=O)N2CO2)C[C@H]1S | -51 |
| OC1=NCO[C@@]2(CC1)C[C@@H]2S | -102 |
| C=C(O[C@@]1(C)C[C@@H]1S)N1CO1 | -27 |